Easiest reactions found, calculated (electronic energies, gas phase; reactants and products apart; machine-learned potential)

From BC(=C)S.O=c1ccos1
  O=C1CC(CC2=[S+][BH2-]2)OS1   reaction energy -19 ± 1 kcal/mol, barrier 31 ± 1 kcal/mol
  O=C1SOCC1CC1=[S+][BH2-]1   reaction energy -16 ± 1 kcal/mol, barrier 33 ± 2 kcal/mol
  [BH2-]1[SH+]C1COC1=C=COS1   reaction energy 30 ± 1 kcal/mol, barrier 51 ± 1 kcal/mol

---

From C=CC(CO)OCC
  C/C=C/CO.CC=O   reaction energy 5 ± 1 kcal/mol, barrier 46 ± 1 kcal/mol
  C/C=C/OCC.C=O   reaction energy 18 ± 1 kcal/mol, barrier 49 ± 1 kcal/mol
  C/C=C\CO.CC=O   reaction energy 7 ± 1 kcal/mol, barrier 53 ± 1 kcal/mol
  C=CC(=C)OCC.O   reaction energy 5 ± 1 kcal/mol, barrier 76 ± 1 kcal/mol
  CCOC1CCOC1   reaction energy -7 ± 1 kcal/mol, barrier 77 ± 1 kcal/mol
  C=C=CCO.CCO   reaction energy 30 ± 1 kcal/mol, barrier 84 ± 1 kcal/mol
  C=CCOCC.C=O   reaction energy 24 ± 1 kcal/mol, barrier 100 ± 1 kcal/mol